Reactions found by calculation (gas phase, no zero-point energy; relative to the pair in contact; products in contact; closed-shell steps only; from a machine-learned potential, ±0.02 eV)

C[CH2:2]/[CH:1]=C\O.[Cl-:3] → C[CH2:2][Cl:3].OC=[CH-:1] (substitution at carbon): broken C1-C2; formed C2-Cl3; Ea = 3.39 eV, reaction energy 3.08 eV

CC(=O)/C=C/[OH:1].C[S-:2] → C/C([O-])=C\C=[O:1].C[SH:2] (hydrogen transfer between molecules): broken O1-H3; formed H3-S2; Ea = 0.07 eV, reaction energy 0.04 eV

CC(=O)/C=[CH:1]/O.C[S-:2] → C/C([O-])=C/[CH:1](O)[S:2]C (addition): formed C1-S2; Ea = 0.90 eV, reaction energy 0.25 eV

C[S-:2].O=C(/C=C/O)[CH3:1] → C[SH:2].[O-]C(/C=C/O)=[CH2:1] (hydrogen transfer between molecules): broken C1-H3; formed H3-S2; Ea = 1.75 eV, reaction energy 1.59 eV